Computed reactions and their energies (gas phase, electronic energies; reactants and products apart; closed-shell steps only)

Reactions of C=C(C)C(C)(CN)C(C)=O
* C=C(C)C(C)CN.C=C=O, energy change 112 ± 3 kJ/mol  (loss of ketene)

Reactions of C=C=C(CO/C(C)=N\C)[SiH2]C
* C=C([SiH2]C)C(=C)N(C)C(C)=O, energy change -132 ± 3 kJ/mol  ([3,3] sigmatropic shift)
* C=C=C(C)[SiH2]C.C=NC(C)=O, energy change 24 ± 3 kJ/mol
* C/C=N\C.C=C=C(C=O)[SiH2]C, energy change 56 ± 3 kJ/mol

Reactions of C=C1CCOC(C)(C=S)O1
* C/C1=C\SCC(=O)CCO1, energy change -7 ± 3 kJ/mol  ([3,3] sigmatropic shift)
* C=C(C=S)OCCC(C)=O, energy change -7 ± 3 kJ/mol
* C=C(CC=O)O/C(C)=C\S, energy change 7 ± 3 kJ/mol
* CC(=O)CCOC(C)=C=S, energy change 29 ± 3 kJ/mol
* C=C(O)CCOC(=C)C=S, energy change 52 ± 3 kJ/mol
* C=CC(=C)OC(C)(O)C=S, energy change 29 ± 3 kJ/mol

Reactions of COC1C=C1F.NC1=N[SiH2]1
* CO[C@@H]1C[C@]1(F)N1[SiH2]C1=N, energy change -176 ± 3 kJ/mol  (addition)
* CO[C@@H]1C[C@@]1(F)N1[SiH2]C1=N, energy change -174 ± 3 kJ/mol  (addition)
* CO[C@@H]1C[C@@]1(F)[Si@H]1N=C1N, energy change -225 ± 3 kJ/mol  (addition)

Reactions of N#COC1OP1
* C1=PO1.N=C=O, energy change 49 ± 2 kJ/mol  (loss of isocyanic acid)
* N#CO/C=[PH+]/[O-], energy change 20 ± 2 kJ/mol  (ring opening)
* C1=NP2OC2O1, energy change -155 ± 2 kJ/mol
* N#COPC=O, energy change -62 ± 2 kJ/mol
* O=C=NPC=O, energy change -181 ± 2 kJ/mol
* N#CO/C=[PH+]\[O-], energy change 15 ± 2 kJ/mol  (ring opening)
* [C]1NP2OC2O1, energy change -33 ± 2 kJ/mol
* C1=PO1.N#CO, energy change 152 ± 2 kJ/mol

Reactions of C/N=C(\C)C=N.N#C/N=C\CCl
* C/N=C(C)/C=[NH+]/C(CCl)[N-]C#N, energy change 1 ± 4 kJ/mol  (addition)
* C/C(C=N)=[N+](\C)C(CCl)[N-]C#N, energy change 35 ± 4 kJ/mol  (addition)

Reactions of C[BH2-]N(CCCl)[N+]#N
* CBNCCCl.N#N, energy change -412 ± 2 kJ/mol  (loss of nitrogen)
* ClCC[N+]1=NNC[BH2-]1, energy change -104 ± 2 kJ/mol
* CBN(CCCl)N=N, energy change -127 ± 2 kJ/mol
* BN(CCCl)[N+](C)=[N-], energy change 10 ± 2 kJ/mol  ([1,3] shift of a group)

Reactions of CCC1=CCC(C)=C1
* CCC1=CC(C)C=C1, energy change 10 ± 1 kJ/mol  ([1,5] hydrogen shift)
* CCC1=CC(C)=CC1, energy change -1 ± 1 kJ/mol  ([1,5] hydrogen shift)
* C=C1C=C(CC)CC1, energy change 5 ± 1 kJ/mol  ([1,5] hydrogen shift)